Computed reactions, easiest found (electronic energies, gas phase; products apart; closed-shell steps only; ±0.03 eV)

reaction, barrier, reaction energy (eV)
C/C(=C\CP)NN(C)C -> C/C(CCP)=N\N(C)C | 2.36 | -0.31
C/C(=C\CP)NN(C)C -> C/C(N)=C\CP.C=NC | 3.38 | -0.19
C/C(=C\CP)NN(C)C -> CC(=N)/C=C\P.CNC | 3.63 | -0.18